Easiest reactions found, calculated (gas phase, no zero-point energy; reactants and products apart)

Start: C1=CCC=C1.C=C/C=C/OC(F)(F)F
1. FC(F)(F)O/C=C/[C@H]1C[C@H]2C=C[C@@H]1C2; reaction energy -24.8 ± 1.0 kcal/mol; activation energy 18.8 ± 1.0 kcal/mol  ([4+2] cycloaddition)
2. C=C(/C=C/OC(F)(F)F)C1C=CCC1; reaction energy -20.7 ± 1.0 kcal/mol; activation energy 48.6 ± 1.0 kcal/mol  (addition)

---

Start: C1=CCC=C1.C=C/C=C/C
1. C=C[C@H]1[C@H](C)[C@H]2C=C[C@@H]1C2; reaction energy -23.1 ± 0.4 kcal/mol; activation energy 20.1 ± 0.5 kcal/mol  ([4+2] cycloaddition)

---

Start: C1=CCC=C1.C=C/C=C\C(F)F
1. C=C[C@H]1[C@@H](C(F)F)[C@H]2C=C[C@@H]1C2; reaction energy -26.0 ± 0.8 kcal/mol; activation energy 23.0 ± 0.8 kcal/mol  ([4+2] cycloaddition)
2. CC(/C=C\C(F)F)C1C=CC=C1; reaction energy -20.7 ± 0.8 kcal/mol; activation energy 29.1 ± 0.8 kcal/mol  (addition)
3. FC(F)/C=C\CCC1C=CC=C1; reaction energy -20.4 ± 0.8 kcal/mol; activation energy 37.9 ± 0.8 kcal/mol  (addition)
4. C=C(/C=C\C(F)F)C1C=CCC1; reaction energy -19.4 ± 0.8 kcal/mol; activation energy 45.2 ± 0.8 kcal/mol  (addition)
5. FC(F)C=C=CCC1C=CCC1; reaction energy -7.5 ± 0.8 kcal/mol; activation energy 46.5 ± 0.8 kcal/mol  (addition)

---

Start: C1=CCC=C1.C=C/C=C\NC(C)=O
1. CC(=O)N[C@H]1C=CC[C@H]2CC=C[C@H]21; reaction energy -33.3 ± 0.9 kcal/mol; activation energy 22.9 ± 0.9 kcal/mol  ([4+2] cycloaddition)

---

Start: C1=CCC=C1.C=CC=C
1. C=C[C@H]1C[C@H]2C=C[C@@H]1C2; reaction energy -24.3 ± 0.4 kcal/mol; activation energy 18.0 ± 0.4 kcal/mol  ([4+2] cycloaddition)
2. C=C[C@H]1C[C@@H]2C=C[C@H]1C2; reaction energy -24.1 ± 0.4 kcal/mol; activation energy 19.3 ± 0.4 kcal/mol  ([4+2] cycloaddition)
3. C1=CC[C@H]2C=CC[C@H]2C1; reaction energy -36.0 ± 0.4 kcal/mol; activation energy 21.8 ± 0.4 kcal/mol  ([4+2] cycloaddition)
4. C=CC(C)C1C=CC=C1; reaction energy -20.4 ± 0.4 kcal/mol; activation energy 29.7 ± 0.4 kcal/mol  (addition)
5. C=CCCC1C=CC=C1; reaction energy -19.4 ± 0.4 kcal/mol; activation energy 33.6 ± 0.4 kcal/mol  (addition)
6. C=C=CCC1C=CCC1; reaction energy -5.9 ± 0.4 kcal/mol; activation energy 45.9 ± 0.4 kcal/mol  (addition)

---

Start: C1=CCC=C1.C=C/C=C\C(=O)O
1. C=C[C@H]1[C@@H](C(=O)O)[C@H]2C=C[C@@H]1C2; reaction energy -22.3 ± 0.5 kcal/mol; activation energy 15.8 ± 0.5 kcal/mol  ([4+2] cycloaddition)
2. O=C(O)/C=C\[C@H]1C[C@@H]2C=C[C@H]1C2; reaction energy -24.0 ± 0.5 kcal/mol; activation energy 19.1 ± 0.5 kcal/mol  ([4+2] cycloaddition)
3. O=C(O)[C@H]1C=CC[C@H]2CC=C[C@H]21; reaction energy -34.2 ± 0.5 kcal/mol; activation energy 22.1 ± 0.5 kcal/mol  ([4+2] cycloaddition)
4. CC(/C=C\C(=O)O)C1C=CC=C1; reaction energy -20.9 ± 0.5 kcal/mol; activation energy 27.7 ± 0.5 kcal/mol  (addition)
5. C=CCC(C(=O)O)C1C=CC=C1; reaction energy -18.7 ± 0.5 kcal/mol; activation energy 33.1 ± 0.6 kcal/mol  (addition)
6. O=C(O)/C=C\CCC1C=CC=C1; reaction energy -20.0 ± 0.5 kcal/mol; activation energy 36.6 ± 0.5 kcal/mol  (addition)
7. C=C=C[C@H](C(=O)O)[C@@H]1C=CCC1; reaction energy -4.2 ± 0.5 kcal/mol; activation energy 46.5 ± 0.6 kcal/mol  (addition)

---

Start: C1=CCC=C1.C=C/C=C/N(C)C
1. CN(C)/C=C/[C@H]1C[C@H]2C=C[C@@H]1C2; reaction energy -22.9 ± 0.8 kcal/mol; activation energy 18.5 ± 0.9 kcal/mol  ([4+2] cycloaddition)
2. C=C[C@H]1[C@H](N(C)C)[C@@H]2C=C[C@H]1C2; reaction energy -18.3 ± 0.8 kcal/mol; activation energy 27.4 ± 0.8 kcal/mol  ([4+2] cycloaddition)

---

Start: C1=CCC=C1.C=C/C=C/NC(C)=O
1. CC(=O)N[C@H]1C=CC[C@H]2CC=C[C@H]21; reaction energy -32.7 ± 0.9 kcal/mol; activation energy 17.2 ± 0.9 kcal/mol  ([4+2] cycloaddition)

---

Start: C=C/C=C\C1CC1.C=[N+]=[N-]
1. C(=C/C1CCN=N1)/C1CC1; reaction energy -35.0 ± 0.7 kcal/mol; activation energy 12.6 ± 0.7 kcal/mol  ([3+2] cycloaddition)
2. C(=C/C1CN=NC1)/C1CC1; reaction energy -35.0 ± 0.7 kcal/mol; activation energy 15.6 ± 0.7 kcal/mol  ([3+2] cycloaddition)
3. C=C[C@H]1CN=N[C@H]1C1CC1; reaction energy -34.3 ± 0.7 kcal/mol; activation energy 16.5 ± 0.7 kcal/mol  ([3+2] cycloaddition)
4. C=C[C@H]1[C@@H](C2CC2)N1N=C; reaction energy -1.6 ± 0.7 kcal/mol; activation energy 27.0 ± 0.7 kcal/mol  ([2+1] cycloaddition)
5. C=C/C=C\C=C.C=NN=C; reaction energy -7.3 ± 0.7 kcal/mol; activation energy 52.8 ± 0.7 kcal/mol

---

Start: C=C/C=C/C.C=[N+]=[N-]
1. C=C[C@H]1N=NC[C@@H]1C; reaction energy -32.0 ± 0.6 kcal/mol; activation energy 16.4 ± 0.6 kcal/mol  ([3+2] cycloaddition)
2. C/C=C/C1CN=NC1; reaction energy -32.8 ± 0.6 kcal/mol; activation energy 16.9 ± 0.6 kcal/mol  ([3+2] cycloaddition)
3. C=C[C@H]1CN=N[C@@H]1C; reaction energy -33.8 ± 0.6 kcal/mol; activation energy 17.4 ± 0.6 kcal/mol  ([3+2] cycloaddition)

---

Start: C=C/C=C\CC.CNC
1. CCC/C=C\CN(C)C; reaction energy -16.3 ± 0.6 kcal/mol; activation energy 33.9 ± 0.6 kcal/mol  (addition)
2. C=CCC(CC)N(C)C; reaction energy -15.6 ± 0.6 kcal/mol; activation energy 48.8 ± 0.7 kcal/mol  (addition)
3. CC/C=C\C(C)CNC; reaction energy -23.4 ± 0.6 kcal/mol; activation energy 92.2 ± 0.7 kcal/mol  (addition)

---

Start: C=C/C=C/CF.CNC
1. C=CCC(CF)N(C)C; reaction energy -15.3 ± 0.6 kcal/mol; activation energy 46.2 ± 0.6 kcal/mol  (addition)
2. CC(/C=C/CF)N(C)C; reaction energy -17.3 ± 0.6 kcal/mol; activation energy 49.7 ± 0.6 kcal/mol  (addition)